Calculated relative energies of isomers, eV (gas phase, no zero-point energy; best shapes found; machine-learned potential)

NC1=C(CS)C(=O)CCC1  0.00
C=C/C(N)=C(/CS)C(C)=O  1.17 ± 0.03
CC/C=C(/N)C(=C=O)CS  1.61 ± 0.03
CC/C=C(/N)C(C#[O+])C[S-]  3.24 ± 0.09

C[C@]12CSC[C@@H]1OC(=O)S2  0.00
C[C@]12CSC[C@H]1OC(=S)O2  0.34 ± 0.03
O=C(S)OCC1=CCSC1  0.58 ± 0.03
C=C1CSCC1OC(=O)S  0.64 ± 0.03
C=C1CSCC1OC(O)=S  0.88 ± 0.03
C=C(C)C(C=S)OC(=O)S  1.36 ± 0.03

[O-]CCC(Cl)C(F)F  0.00
OCC[C-](Cl)C(F)F  0.28 ± 0.02
OC[CH-]C(Cl)C(F)F  1.02 ± 0.02
O[CH-]CC(Cl)C(F)F  1.50 ± 0.03

CCC(CN(N)C=O)OC  0.00
CO[C@H]1CN(N)CO[C@@H]1C  0.59 ± 0.03
C/C=C(/CN(N)CO)OC  1.00 ± 0.03
CO[C@@H](C)[C@@H](C)OCN=N  1.14 ± 0.03
C=CC(CN(N)CO)OC  1.25 ± 0.03
[CH2-][OH+][C@H](C)[C@H](CN=N)OC  4.60 ± 0.03